Isomers, calculated energies in kJ/mol (electronic energies, gas phase; best shapes found)

CC[C@@H]1C[C@H]2CN2N1 < C/C=C\C=C/CNN < C/C=C\CC1CN1N < C/C=C\CC1[CH-]N1[NH3+]
0, 5 ± 2, 55 ± 2, 338 ± 2

---

CC[C@@H]1O[C@](C)(S)CC1=S < CCC(O)C(=S)CC(C)=S < CC[C@@H]1OS[C@@H](C)CC1=S < C=C(S)CC(=S)C(O)CC < CC[C@@H](O)C1=C[C@](C)(S)S1
0, 41 ± 3, 48 ± 3, 54 ± 3, 66 ± 3

---

C=NO[C@H](C[C@@H](C)O)N=S < CC1C/C(=N\S)ON(C)O1 < C[C@@H]1C[C@H](N=S)ON(C)O1 < CC(C/C=N\[S-])O[N+](C)=O
0, 3 ± 9, 90 ± 9, 147 ± 9

---

C[C@@](N)(S)[C@@H]([SiH3])/C=N/O < C[C@@]1(N)SN(O)C[C@@H]1[SiH3] < C[C@@](N)(S)[C@@H]([SiH3])CN=O < C[C@@]([NH3+])([S-])[C@@H]([SiH3])CN=O
0, 8 ± 3, 76 ± 3, 135 ± 3

---

O=C=N[C@@H]1C[C@H](F)CN1 < O=C(F)N1[C@@H]2CN[C@H]1C2 < [O-]/C(F)=N/C1CC=[NH+]C1 < O=C(F)N1[C@@H]2[CH-][C@H]1C[NH2+]2
0, 70 ± 3, 143 ± 3, 352 ± 3

---

CCN(C)C#CB(C)N < CCN(C)C1=C(C)B1N < CB(N)/C=C1/C(C)N1C
0, 26 ± 3, 27 ± 3